Lowest calculated barriers found (gas phase, electronic energies; products apart; closed-shell steps only; from a machine-learned potential)

Start: O=C(Cc1ccncc1)Cc1ccncc1
  O=C(/C=C1/C=CN=CC1)Cc1ccncc1   Ea = 91 ± 1 kcal/mol   energy change 24 ± 1 kcal/mol

Start: O=C(CO)CO[N+](=O)[O-]
  O=CC(=O)CO.O=NO   Ea = 42 ± 1 kcal/mol   energy change -16 ± 1 kcal/mol
  C=O.O=NOC(=O)CO   Ea = 53 ± 1 kcal/mol   energy change -17 ± 1 kcal/mol
  O=C1CON(O)OC1O   Ea = 58 ± 2 kcal/mol   energy change 8 ± 1 kcal/mol
  O=[N+](O)OC/C([O-])=C\O   Ea = 68 ± 2 kcal/mol   energy change 50 ± 2 kcal/mol

Start: CC(=O)CC(C)C
  C=C(C)O.C=CC   Ea = 62 ± 1 kcal/mol   energy change 35 ± 1 kcal/mol
  C=C(O)CC(C)C   Ea = 68 ± 1 kcal/mol   energy change 11 ± 1 kcal/mol
  C/C(O)=C\C(C)C   Ea = 69 ± 1 kcal/mol   energy change 12 ± 1 kcal/mol
  C/C(O)=C/C(C)C   Ea = 72 ± 1 kcal/mol   energy change 11 ± 1 kcal/mol
  C.CC(C)C=C=O   Ea = 89 ± 1 kcal/mol   energy change 26 ± 1 kcal/mol
  C=C=O.CC(C)C   Ea = 90 ± 1 kcal/mol   energy change 28 ± 1 kcal/mol
  C=C(C)OC(C)C   Ea = 92 ± 2 kcal/mol   energy change 20 ± 1 kcal/mol
  C.C/C=C/C(C)=O   Ea = 97 ± 1 kcal/mol   energy change 18 ± 1 kcal/mol
  C=CC.CC(C)=O   Ea = 105 ± 1 kcal/mol   energy change 24 ± 1 kcal/mol
  C.CC1CC(=O)C1   Ea = 108 ± 1 kcal/mol   energy change 25 ± 1 kcal/mol

Start: CC(=O)NCC(=O)CBr
  CC1=NCC(O)(CBr)O1   Ea = 46 ± 1 kcal/mol   energy change 6 ± 1 kcal/mol
  C/C(O)=N\CC(=O)CBr   Ea = 48 ± 1 kcal/mol   energy change 14 ± 1 kcal/mol
  C=C1NCC(O)(CBr)O1   Ea = 56 ± 1 kcal/mol   energy change 20 ± 1 kcal/mol
  CC(=O)N/C=C(/O)CBr   Ea = 69 ± 1 kcal/mol   energy change 9 ± 1 kcal/mol
  C.O=C=NCC(=O)CBr   Ea = 88 ± 1 kcal/mol   energy change 17 ± 1 kcal/mol

Start: NCC(=O)COS(=O)(=O)O
  NCC(=O)C[OH+]S(=O)(=O)[O-]   Ea = 40 ± 1 kcal/mol   energy change 15 ± 1 kcal/mol
  NCC(=O)CO.O=S(=O)=O   Ea = 43 ± 1 kcal/mol   energy change 28 ± 1 kcal/mol
  N/C=C1/COS(=O)(O)(O)O1   Ea = 69 ± 1 kcal/mol   energy change 51 ± 1 kcal/mol
  N/C=C(/O)COS(=O)(=O)O   Ea = 74 ± 1 kcal/mol   energy change 9 ± 1 kcal/mol
  C=N.O=CCOS(=O)(=O)O   Ea = 93 ± 1 kcal/mol   energy change 30 ± 1 kcal/mol

Start: C[Si](C)(C)CC(=O)CN
  C=C(CN)O[Si](C)(C)C   Ea = 34 ± 1 kcal/mol   energy change -10 ± 1 kcal/mol
  C[Si](C)(C)/C=C(\O)CN   Ea = 63 ± 1 kcal/mol   energy change 9 ± 1 kcal/mol
  C[Si](C)(C)C/C(O)=C\N   Ea = 69 ± 1 kcal/mol   energy change 14 ± 1 kcal/mol